Computed reactions, easiest found (gas phase, no zero-point energy; reactants and products apart)

CC/N=C(SF)/C(C)=C\NC
1. CCN/C(SF)=C(C)\C=N\C; barrier 8.6 ± 0.8 kcal/mol; energy change 0.6 ± 0.8 kcal/mol  ([1,5] hydrogen shift)
2. C/C=N/C(=S)/C(C)=C\NC.F; barrier 59.0 ± 2.3 kcal/mol; energy change -16.4 ± 0.8 kcal/mol  (loss of hydrogen fluoride)
3. CCN(C)/C(SF)=C(/C)C=N; barrier 76.8 ± 0.8 kcal/mol; energy change 6.8 ± 0.8 kcal/mol  ([1,5] shift of a group)


CNN(CCl)[C@@H]1C=C[C@@H]1C
1. C/C=C\C=C\N(CCl)NC; barrier 29.9 ± 0.7 kcal/mol; energy change -14.6 ± 0.7 kcal/mol  (ring opening)
2. C=NN(CCl)[C@@H]1CC[C@@H]1C; barrier 62.4 ± 0.7 kcal/mol; energy change -13.2 ± 0.7 kcal/mol
3. CC1C=CC1.CN/N=C/Cl; barrier 68.1 ± 0.7 kcal/mol; energy change 15.2 ± 0.7 kcal/mol
4. C[C@@H]1[C@H]2C[C@@H]1N(C)N2CCl; barrier 98.7 ± 0.8 kcal/mol; energy change -4.9 ± 0.7 kcal/mol


O=C=C[SiH]1CNS1
1. C=[NH+][SiH]([S-])C=C=O; barrier 36.3 ± 2.1 kcal/mol; energy change -21.2 ± 0.5 kcal/mol
2. OC#C[SiH]1CNS1; barrier 92.0 ± 0.5 kcal/mol; energy change 32.4 ± 0.5 kcal/mol


C=C(C)CCC(=O)[SiH3]
1. C=C1CCC(O)([SiH3])C1; barrier 39.5 ± 0.6 kcal/mol; energy change -5.5 ± 0.6 kcal/mol
2. CC1CCC(=O)[SiH2]C1; barrier 45.6 ± 0.6 kcal/mol; energy change -25.3 ± 0.6 kcal/mol
3. C=C(C)COC(=C)[SiH3]; barrier 50.7 ± 0.6 kcal/mol; energy change 13.3 ± 0.6 kcal/mol  ([3,3] sigmatropic shift)
4. CC1=CCC(O)([SiH3])C1; barrier 53.6 ± 0.6 kcal/mol; energy change -9.4 ± 0.6 kcal/mol
5. C=C1CCC([SiH3])OC1; barrier 53.9 ± 0.6 kcal/mol; energy change 0.4 ± 0.6 kcal/mol
6. C=C(C)CCC1O[SiH2]1; barrier 55.6 ± 0.6 kcal/mol; energy change -3.2 ± 0.6 kcal/mol
7. C=C(C)CCC(O)=[SiH2]; barrier 56.8 ± 0.6 kcal/mol; energy change 26.3 ± 0.6 kcal/mol  ([1,3] hydrogen shift)
8. CC1=CCC([SiH3])OC1; barrier 58.8 ± 0.6 kcal/mol; energy change -2.1 ± 0.6 kcal/mol
9. CC1CCC(=[SiH2])OC1; barrier 61.0 ± 2.1 kcal/mol; energy change 16.1 ± 0.6 kcal/mol


C[C@@H]1C(=C=C(O)[SiH3])[C@H]1C
1. C=C[C@H](C)C#C[C@@H](O)[SiH3]; barrier 41.3 ± 0.6 kcal/mol; energy change -5.8 ± 0.7 kcal/mol
2. CCC(C)C#CC(=O)[SiH3]; barrier 54.8 ± 0.6 kcal/mol; energy change -18.8 ± 0.6 kcal/mol
3. C=CC(C)C=C=C(O)[SiH3]; barrier 62.0 ± 0.6 kcal/mol; energy change -11.7 ± 0.6 kcal/mol


C=C(NC)NC=O
1. C=C(/N=C\[O-])[NH2+]C; barrier 46.2 ± 0.5 kcal/mol; energy change 33.4 ± 0.5 kcal/mol  ([1,3] hydrogen shift)
2. C=C(/N=C/O)NC; barrier 47.1 ± 0.5 kcal/mol; energy change 10.8 ± 0.5 kcal/mol  ([1,3] hydrogen shift)
3. CN/C(C)=N\C=O; barrier 52.1 ± 0.5 kcal/mol; energy change -7.6 ± 0.5 kcal/mol  ([1,3] hydrogen shift)
4. C=C=NC.N=CO; barrier 52.1 ± 0.5 kcal/mol; energy change 38.2 ± 0.5 kcal/mol
5. C/N=C(/C)NC=O; barrier 62.1 ± 0.5 kcal/mol; energy change -4.5 ± 0.5 kcal/mol  ([1,3] hydrogen shift)
6. C/N=C1\CC(O)N1; barrier 68.6 ± 0.6 kcal/mol; energy change 16.2 ± 0.5 kcal/mol


COC1(N)C=C(C=O)OCO1
1. C=O.CO/C(N)=C/C(=O)C=O; barrier 24.6 ± 0.8 kcal/mol; energy change 16.1 ± 0.8 kcal/mol  (retro-[4+2] cycloaddition)
2. C=O.NC1=CC(C=O)OCO1; barrier 48.6 ± 0.8 kcal/mol; energy change 19.1 ± 0.8 kcal/mol  (loss of formaldehyde)
3. C=C(C=O)OCOC(=N)OC; barrier 75.2 ± 0.8 kcal/mol; energy change 12.1 ± 0.8 kcal/mol


C/N=C/CC#N.CO/C(Cl)=C/N
1. CN[C@@H](CC#N)[C@](Cl)(C=N)OC; barrier 24.4 ± 0.8 kcal/mol; energy change -19.4 ± 0.8 kcal/mol  (addition)